Lowest calculated barriers found (electronic energies, gas phase; reactants and products apart; closed-shell steps only; machine-learned potential)

Start: CC(=N)/C(C)=C(\C)N
1. C=C(N)/C(C)=C(\C)N; ΔE 3.6 ± 0.6 kcal/mol, barrier 61.8 ± 0.6 kcal/mol
2. C/C=C(/C)N.CC#N; ΔE 6.6 ± 0.6 kcal/mol, barrier 71.4 ± 0.6 kcal/mol
3. C=C(N)[C@]1(C)N[C@H]1C; ΔE 16.8 ± 0.6 kcal/mol, barrier 75.5 ± 2.1 kcal/mol
4. C=C([NH3+])/C(C)=C(/C)[NH-]; ΔE 60.0 ± 0.6 kcal/mol, barrier 76.4 ± 0.6 kcal/mol
5. C.C/C(N)=C(/C)C#N; ΔE -1.8 ± 0.6 kcal/mol, barrier 97.2 ± 0.6 kcal/mol

* * *

Start: CSC(=C=O)/C(C)=C\N
1. CS/C(C=O)=C(\C)C=N; ΔE -0.1 ± 0.6 kcal/mol, barrier 31.9 ± 0.7 kcal/mol
2. CSC1=C(C)C(N)C1=O; ΔE -1.7 ± 0.7 kcal/mol, barrier 36.5 ± 0.7 kcal/mol
3. CS[C@H]1C(=O)[C@]1(C)C=N; ΔE 21.6 ± 0.6 kcal/mol, barrier 49.4 ± 0.6 kcal/mol
4. CSC1=C(O)C1(C)C=N; ΔE 39.5 ± 0.6 kcal/mol, barrier 57.8 ± 0.7 kcal/mol
5. CSC1=C(C)CNC1=O; ΔE -34.4 ± 0.6 kcal/mol, barrier 75.7 ± 0.7 kcal/mol

* * *

Start: N#CC1(F)CN1.O=C1CC2ON12
1. N#C[C@]1(F)CN1C(=O)C[C@H]1NO1; ΔE -31.5 ± 0.8 kcal/mol, barrier 40.0 ± 0.9 kcal/mol

* * *

Start: C/C=C/C(=O)F.OCC(Cl)Br
1. C/C=C/[C@](O)(F)OC[C@@H](Cl)Br; ΔE -1.5 ± 0.8 kcal/mol, barrier 42.0 ± 0.8 kcal/mol